Isomers by computed energy, kcal/mol (electronic energies, gas phase; best shapes found; from a machine-learned potential)

isomer,energy
CC/C(=C/N)C/C=C\S,0
CC[C@@]1(CN)C[C@@H]1C=S,8 ± 1
CCC1(CN)C/C1=C/S,20 ± 1

isomer,energy
CN/C(F)=C(C)\C(C)=N\S,0
CC1=C(F)N(C)SNC1C,1 ± 2
CN/C(F)=C(/C)C(C)N=S,25 ± 2

isomer,energy
CC1(CN)SCCC1=O,0
CC1=C(OCN)CCS1,18 ± 1
C/C=C(/OCN)C(C)=S,33 ± 1
C=CC(OCN)C(C)=S,38 ± 1

isomer,energy
CC1C(=O)SCN1C,0
CC(C=O)N(C)C=S,12 ± 1
C=CC(=O)SCNC,17 ± 1
CC1=C(O)SCN1C,20 ± 1
C=NCS/C(O)=C\C,28 ± 1
C[C@@H]1N2CS[C@]1(O)C2,32 ± 1
CC1C(O)=[S+][CH-]N1C,58 ± 1

isomer,energy
CCCC(C=N)C=O,0
CCC/C(C=O)=N/C,6 ± 1
CCCC1(C=O)CN1,11 ± 1
C=[NH+]/C(=C/[O-])CCC,19 ± 1
CCC[C@@]12CN1[C@@H]2O,34 ± 1

isomer,energy
CS/C(C)=C\C=C(/C)S,0
CS/C(C)=C\[C@@H]1S[C@@H]1C,1 ± 1
C=C(/C=C/C(C)S)SC,4 ± 1

isomer,energy
CC(F)N(N)C#N,0
N=C1CC(F)N1N,4 ± 1
NC1=CC(F)N1N,20 ± 1
N=C1C[C-](F)N1[NH3+],73 ± 1

isomer,energy
N[SiH2]NCC(=O)O,0
NOC1(O)CN[SiH2]1,94 ± 1
NO[SiH2]NC[C]O,101 ± 1

isomer,energy
CC1(C)C=CC(=S)O1,0
CC1(C)OC=CC1=S,3 ± 1
CC(=O)/C=C\C(C)=S,18 ± 1
C[C@@]12CC(S)=C[C@@H]1O2,25 ± 1
C=C(C)O/C=C\C=S,33 ± 1
C=C(C)C(O)C=C=S,36 ± 1
CC(C)(O)C=C=C=S,40 ± 1
CC1(C)OC1C=C=S,42 ± 1
CC1(C)OC1C#CS,55 ± 1

isomer,energy
C[C@@H]1CO[C@@](C)(S)S1,0
CC(=S)SC(C)CO,3 ± 1
CC(=S)OCC(C)S,4 ± 1
C=C(C)SC(C)(O)S,12 ± 1
C=C(S)SC(C)CO,16 ± 1
C=C(S)OCC(C)S,21 ± 1